Lowest calculated barriers found (gas phase, no zero-point energy; reactants and products apart; closed-shell steps only; machine-learned potential)

Reactions of C#CCN([SiH3])CCO

| product | reaction energy (kJ/mol) | barrier (kJ/mol) |
|---|---|---|
| C=C=C.OC/C=N/[SiH3] | +44 ± 2 | 201 ± 2 |
| C=C=C.OCCN=[SiH2] | +141 ± 2 | 245 ± 2 |
| OCC[N+]1([SiH3])C=[C-]C1 | +241 ± 2 | 257 ± 2 |
| C#CCN([SiH3])C=C.O | +31 ± 2 | 318 ± 2 |
| C#CCN[SiH3].C=CO | +66 ± 2 | 328 ± 2 |

Reactions of F[SiH2]C1=CC=C=CO1

| product | reaction energy (kJ/mol) | barrier (kJ/mol) |
|---|---|---|
| C#C/C=C\C(=O)[SiH2]F | -65 ± 2 | 57 ± 2 |
| F[SiH2][C@]12OC=C3[C@H]1[C@@H]32 | +215 ± 2 | 252 ± 3 |
| F[SiH2]C1C=CC#CO1 | +168 ± 2 | 315 ± 3 |

Reactions of C=C1C(=C=O)CCP1C

| product | reaction energy (kJ/mol) | barrier (kJ/mol) |
|---|---|---|
| CP1CCC2=C1CC2=O | +24 ± 3 | 136 ± 3 |
| C#CP(C)CCC#CO | +258 ± 3 | 332 ± 3 |
| C=CP(C)C(C)=C=C=O | +127 ± 3 | 412 ± 3 |

Reactions of C/C=C1\B[C@H](O)C[C@H]1C

| product | reaction energy (kJ/mol) | barrier (kJ/mol) |
|---|---|---|
| C/C=C1\B(O)CCC1C | -229 ± 3 | 122 ± 3 |
| B/C(=C\C)C(C)/C=C/O | +85 ± 3 | 167 ± 3 |
| BC(O)CC(C)=C=CC | +121 ± 3 | 202 ± 3 |
| B/C(=C\C)C(C)CC=O | +49 ± 3 | 210 ± 3 |
| C/C=C1\BOCCC1C | -170 ± 3 | 210 ± 3 |

Reactions of C[C@]1(F)C[C@H](O)[C@]1(C)O

| product | reaction energy (kJ/mol) | barrier (kJ/mol) |
|---|---|---|
| C=C1C[C@H](O)[C@]1(C)O.F | +79 ± 3 | 266 ± 3 |
| C[C@]1(O)C=C[C@]1(C)F.O | +81 ± 3 | 294 ± 3 |
| C=C1[C@@H](O)C[C@]1(C)F.O | +89 ± 3 | 298 ± 3 |
| CC(=O)[C@@H](O)C[C@H](C)F | -54 ± 3 | 309 ± 3 |
| CC(C)(F)C(C)(O)C=O | -54 ± 3 | 312 ± 3 |

Reactions of CB(C)C#N.CCN1CSC1

| product | reaction energy (kJ/mol) | barrier (kJ/mol) |
|---|---|---|
| C[B-](C)(C#[NH+])CCN1CSC1 | +65 ± 3 | 283 ± 3 |

Reactions of CS[C@H]1[C@@H]2C=CB(C2)[C@H]1Br

| product | reaction energy (kJ/mol) | barrier (kJ/mol) |
|---|---|---|
| C[S+](Br)C1C=[B-]2C=CC1C2 | +231 ± 9 | 261 ± 9 |

Reactions of CCN/C=C(\N)NC

| product | reaction energy (kJ/mol) | barrier (kJ/mol) |
|---|---|---|
| CCNC/C(N)=N/C | -38 ± 2 | 225 ± 2 |
| C=C.CNC(N)C=N | +106 ± 2 | 252 ± 2 |